Loss of ammonia, calculated reaction energy and barrier (electronic energies, gas phase; products apart; closed-shell steps only; ±0.6 kcal/mol)

reaction energy, barrier in kcal/mol
- NC(O)/C(CF)=N/O → N.O=C/C(CF)=N/O: 11.5, 40.3
- CS/C=C(/N)O → CSC=C=O.N: 20.1, 45.1
- CN1CCC(N)NC1=O → CN1CCC=NC1=O.N: 24.1, 53.3
- NSC(O)Br → BrC1OS1.N: 36.5, 60.4
- NC1CCCN1 → C1=NCCC1.N: 7.9, 62.9
- NC(O)/C(CF)=N/O → N.O=N/C(=C\O)CF: 24.6, 68.7
- NC[C@@H](S)[C@H](N)Cl → C=C(S)C(N)Cl.N: 17.0, 71.6
- COC1(C)CCN1N → COC1(C)CC=N1.N: -4.8, 72.4
- C[C@@]1(N)C=C[C@H](N)C1 → C=C1C=CC(N)C1.N: 13.5, 73.8
- CC(N)(N)C(C)(C)F → C=C(N)C(C)(C)F.N: 15.7, 74.6
- C[C@@H]1[C@H](C)OCC[C@@H]1N → C[C@@H]1OCC=C[C@@H]1C.N: 15.3, 77.4
- CC(C)(N)OC(C)(C)O → C=C(C)OC(C)(C)O.N: 17.9, 77.6